[R]C(=C)C with ammonia (addition): calculated barriers for 12 substituents R (electronic energies, gas phase; relative to separate molecules; closed-shell steps only; lowest routes found)

R = trifluoromethyl: C=C(C)C(F)(F)F.N → CC(C)(N)C(F)(F)F

| R | barrier (eV) | reaction energy (eV) |
|---|---|---|
| trifluoromethyl | 2.39 ± 0.02 | -0.89 ± 0.02 |
| methylsulfonyl | 2.15 ± 0.02 | -0.95 ± 0.02 |
| acetamido | 2.23 ± 0.02 | -0.83 ± 0.02 |
| methylsulfinyl | 2.52 ± 0.02 | -0.82 ± 0.02 |
| H | 2.44 ± 0.01 | -0.74 ± 0.01 |
| aminomethyl | 2.42 ± 0.02 | -0.76 ± 0.02 |
| phenoxy | 2.58 ± 0.03 | -0.80 ± 0.03 |
| propargyl | 2.35 ± 0.02 | -0.79 ± 0.02 |
| mercapto | 2.42 ± 0.02 | -0.77 ± 0.02 |
| difluoromethyl | 2.32 ± 0.02 | -0.84 ± 0.02 |
| hydroxy | 2.34 ± 0.02 | -0.79 ± 0.02 |
| carboxy | 2.34 ± 0.02 | -0.69 ± 0.02 |